Computed reactions, easiest found (gas phase, no zero-point energy; relative to separate molecules; products apart, ions in contact; closed-shell steps only)

C[C@]1(O)C[C@@H](O)C=N1

| product | barrier (kJ/mol) | reaction energy (kJ/mol) | kind |
|---|---|---|---|
| CC(=O)CC(O)C=N | 210 ± 2 | +13 ± 2 |  |
| CC(C)(O)/N=C\C=O | 377 ± 2 | +64 ± 2 |  |
| C=NC(C)(O)CC=O | 387 ± 2 | +43 ± 2 |  |

CC(=O)CCC(O)SN

| product | barrier (kJ/mol) | reaction energy (kJ/mol) | kind |
|---|---|---|---|
| CC(=O)CCC=[OH+].N[S-] | 261 ± 9 | +237 ± 9 | dissociation |
| CC(=O)C/C=C\O.NS | 290 ± 3 | +99 ± 3 |  |
| C/C(O)=C\CC(O)SN | 294 ± 3 | +49 ± 3 | [1,3] hydrogen shift |
| C=C(O)CCC(O)SN | 302 ± 3 | +60 ± 3 | [1,3] hydrogen shift |
| C.NSC(O)CC=C=O | 379 ± 3 | +118 ± 3 | loss of methane |
| CCC(C)=O.NSC=O | 391 ± 3 | +40 ± 3 |  |

NCC[Si]1(O)CN1

| product | barrier (kJ/mol) | reaction energy (kJ/mol) | kind |
|---|---|---|---|
| CN[Si](=O)CCN | 220 ± 2 | -50 ± 2 |  |
| NC/C=[Si](\O)CN | 251 ± 2 | +104 ± 2 |  |
| CCN.O=[Si]1CN1 | 297 ± 2 | +188 ± 2 |  |
| CN[Si@]1(O)C[C@@H]1N | 321 ± 3 | +26 ± 2 |  |
| N=C[SiH](O)CCN | 322 ± 2 | +8 ± 2 |  |
| C=N.C[Si]1(O)CN1 | 442 ± 2 | +91 ± 2 |  |

C=C=CC(=C)C(=N)C(=C)CS

| product | barrier (kJ/mol) | reaction energy (kJ/mol) | kind |
|---|---|---|---|
| C=C=CC1CSCC(=C)C1=N | 245 ± 3 | -62 ± 3 |  |
| C=C(CS)C(=N)C1=CC=CC1 | 292 ± 3 | -139 ± 3 |  |

CSC(O)CNO

| product | barrier (kJ/mol) | reaction energy (kJ/mol) | kind |
|---|---|---|---|
| CS.O=CCNO | 211 ± 2 | +72 ± 2 | loss of methanethiol |
| C=N.CSC=O.O | 223 ± 2 | -53 ± 2 |  |
| CSC(O)C=N.O | 264 ± 2 | -91 ± 2 | loss of water |
| CSNCC=O.O | 267 ± 2 | -68 ± 2 | loss of water |
| CSC(O)NCO | 359 ± 3 | -141 ± 2 |  |

N#C[B-]1(/[S+]=C2C=N/2)CC1

| product | barrier (kJ/mol) | reaction energy (kJ/mol) | kind |
|---|---|---|---|
| N#CB1CCN2C=C2S1 | 128 ± 3 | -78 ± 3 | [1,4] shift of a group |

C/C(=C\OC(C)C)[SiH2]S

| product | barrier (kJ/mol) | reaction energy (kJ/mol) | kind |
|---|---|---|---|
| CC(C)/[O+]=C/C(C)[SiH2][S-] | 170 ± 3 | +68 ± 3 | [1,3] hydrogen shift |
| C=CC.CC(C=O)[SiH2]S | 208 ± 3 | +59 ± 3 | loss of propene |
| CC(C)OCC1(C)[SiH2]S1 | 227 ± 3 | +53 ± 3 |  |
| C/C(=C\O)[SiH2]S.C=CC | 278 ± 3 | +79 ± 3 | loss of propene |
| CC(C)O[C]C(C)[SiH2]S | 279 ± 3 | +178 ± 3 | [1,2] hydrogen shift |
| C[C@H]1C[C@@H]([C@@H](C)[SiH2]S)O1 | 402 ± 3 | +24 ± 3 |  |

C[C@H]1S[C@H]2O[C@@]12C=O

| product | barrier (kJ/mol) | reaction energy (kJ/mol) | kind |
|---|---|---|---|
| C/C=C(/C=O)OC=S | 148 ± 9 | -66 ± 2 |  |
| CC1SC1(C=O)C=O | 159 ± 2 | -97 ± 2 |  |
| CC1OC=C1OC=S | 245 ± 2 | +50 ± 2 |  |
| C[C@H]1S[C]O[C@H]1C=O | 261 ± 2 | +35 ± 2 |  |
| C=C[C@]1(C=O)O[C@@H]1S | 269 ± 9 | +8 ± 2 |  |
| CC1S[C]O/C1=C\O | 270 ± 2 | +51 ± 2 |  |

C/N=C(/CF)C(=O)C(C)=N

| product | barrier (kJ/mol) | reaction energy (kJ/mol) | kind |
|---|---|---|---|
| C=N/C(CF)=C(\O)C(C)=N | 166 ± 3 | +3 ± 3 | [1,5] hydrogen shift |

C=C=C(F)C(=O)C(C)CN

| product | barrier (kJ/mol) | reaction energy (kJ/mol) | kind |
|---|---|---|---|
| C=C=C(F)[C@]1(O)NC[C@H]1C | 221 ± 3 | +62 ± 3 |  |
| C#C/C(F)=C(/O)C(C)CN | 362 ± 3 | +32 ± 3 | [1,5] hydrogen shift |
| CC1(CN)CC=C(F)C1=O | 404 ± 3 | -154 ± 3 |  |
| C=C=C(F)C(=O)CC.C=N | 418 ± 3 | +97 ± 3 |  |

C/C(O)=C(/N)F.CC/C=N/C=N

| product | barrier (kJ/mol) | reaction energy (kJ/mol) | kind |
|---|---|---|---|
| CCC(C/C(O)=C(/N)F)/N=C\N | 162 ± 4 | -100 ± 4 | addition |
| CC[C@H](N=C=N)[C@](N)(F)[C@@H](C)O | 185 ± 4 | -118 ± 4 | addition |

C=C1COC(C)C(=S)N1S

| product | barrier (kJ/mol) | reaction energy (kJ/mol) | kind |
|---|---|---|---|
| CC1=[N+]([S-])C(=S)C(C)OC1 | 143 ± 3 | +49 ± 3 | [1,4] hydrogen shift |
| C=C1CO[C@H](C)[C@@H]([S-])[N+]1=S | 226 ± 3 | +158 ± 9 |  |
| CC1=C(S)[N+]([S-])=C(C)CO1 | 254 ± 3 | +27 ± 3 |  |
| C=C=COC(C)/C(S)=N/S | 334 ± 3 | +151 ± 3 |  |